Ring opening, calculated (electronic energies, gas phase; ±0.6 kcal/mol)

(barrier, reaction energy; kcal/mol)
C[C@H]1N=C(Br)[C@@H]1CF | C/C=N/C(Br)=C/CF | 33.8 | -0.8
C=C1C2C1C21[BH2-][SH+]C1(C)O | C=C1[C@H]2[C@@H]1[C@]2([BH2-]S)C(C)=[OH+] | 8.6 | 5.7
O=CCOCC1=C(O)S1 | O=CCOCC([S-])=C=[OH+] | 19.2 | 16.0
C=CCC1=CCS1 | C=CCC(=S)C=C | 28.6 | -3.3
OP(C(F)=S)C1=CCC1 | C=CC(=C)P(O)C(F)=S | 36.3 | -8.2
CCCC1=CC2CN=C1C2 | C=NC1=C(CCC)C=CC1 | 18.9 | -60.7
O=C(CO)C(=O)C1=CCC1 | C=CC(=C)C(=O)C(=O)CO | 34.7 | -5.2
O=C1C[C@H]2N[C@@H]1S2 | O=C1CC=[NH+]C1[S-] | 19.6 | 6.8
CCC1(C=S)C=CC1 | C=C/C=C(\C=S)CC | 24.2 | -15.7
OC1CC=C1C=S | C=C/C(C=S)=C/O | 27.1 | -17.2